Calculated reaction energies (gas phase, electronic energies; products apart; closed-shell steps only; from a machine-learned potential, ±0.7 kcal/mol)

CCO[C@@H]1O[C@@H](C)CNS1

| product | reaction energy (kcal/mol) | kind |
|---|---|---|
| CCO[C@@H](S)O[C@@H](C)C=N | 7 |  |
| C=C.C[C@H]1CNS[C@H](O)O1 | 20 | loss of ethylene |
| C=CCNSC(O)OCC | 15 |  |
| CCSNCC(C)OC=O | -13 |  |
| C=NSC(OCC)OCC | 19 |  |